Computed barriers for different R in [R]c1ccncn1 (electronic energies, gas phase; closed-shell steps only; lowest routes found; ±0.5 kcal/mol)

R = methylthio: CSc1ccncn1 → CSC1=C=CNC=N1

barrier, reaction energy (kcal/mol)
- chloro  121.1  56.4
- amino  112.4  49.0
- fluoro  118.5  53.7
- methylthio  118.0  54.8
- methoxy  118.7  55.8
- dimethylamino  111.3  48.4